Calculated reactions and barriers (gas phase, electronic energies; products apart; machine-learned potential, ±0.5 kcal/mol)

CCOC([OH:1])[CH:2]=[NH:3] → CCO[C@H]1[O:1][C@H:2]1[NH2:3] (rearrangement): broken O1–H4; formed O1–C2, N3–H4; Ea = 39.2 kcal/mol, ΔE = 12.7 kcal/mol

CC[O:1][CH:2](C=N)[OH:3] → CC[OH:1].N=C[CH:2]=[O:3] (loss of ethanol): broken O1–C2, O3–H4; formed O1–H4; Ea = 47.1 kcal/mol, ΔE = 16.1 kcal/mol

CCO[CH:1](O)C=[NH:2] → CCO/[C:1](O)=C\[NH2:2] ([1,3] hydrogen shift): broken C1–H3; formed N2–H3; Ea = 78.4 kcal/mol, ΔE = 5.3 kcal/mol

CC[O:1][CH:2](O)[CH:3]=N → CC[OH:1].N=[C:3]=[CH:2]O (loss of ethanol): broken O1–C2, C3–H4; formed O1–H4; Ea = 84.4 kcal/mol, ΔE = 38.3 kcal/mol

CCO[CH:1]([OH:2])[CH:3]=N → CCO[CH:1]=[C:3]=N.[OH2:2] (loss of water): broken C1–O2, C3–H4; formed O2–H4; Ea = 88.0 kcal/mol, ΔE = 32.5 kcal/mol